Lowest calculated barriers found (electronic energies, gas phase; relative to the pair in contact; products in contact; from a machine-learned potential, ±0.8 kcal/mol)

product, reaction energy, barrier (kcal/mol)

**C[O-].N#Cc1ccc(C=O)cc1**
CO.N#CC1=C=C/C(=C/[O-])C=C1	-2.0	1.3  (hydrogen transfer between molecules)
CO.N#Cc1ccc([C-]=O)cc1	1.6	2.8  (hydrogen transfer between molecules)